Calculated reactions, lowest barriers found (electronic energies, gas phase; relative to the pair in contact; products in contact; closed-shell steps only; ±0.7 kcal/mol)

From CC#[O+].FCOC(F)(F)F

| product | barrier (kcal/mol) | reaction energy (kcal/mol) |
|---|---|---|
| C=[O+]C(F)(F)F.CC(=O)F | 19.0 | 17.8 |
| CC(=O)F.FC[O+]=C(F)F | 23.6 | 19.3 |
| C/C(OC(F)(F)F)=[O+]/CF | 39.6 | 0.0 |
| C/C(OCF)=[O+]/C(F)(F)F | 44.7 | 0.3 |
| O=CC[O+](CF)C(F)(F)F | 69.9 | 40.0 |

---

From C[C+](C)C.O=C(O)CF

| product | barrier (kcal/mol) | reaction energy (kcal/mol) |
|---|---|---|
| C=C(C)C.O=C(F)C[OH2+] | 55.4 | -0.8 |